Lowest calculated barriers found (electronic energies, gas phase; reactants and products apart; closed-shell steps only; from a machine-learned potential)

C#CN(N)CC

| product | barrier (kcal/mol) | reaction energy (kcal/mol) | kind |
|---|---|---|---|
| C=C.C=C=NN | 49.7 ± 0.5 | 6.9 ± 0.4 | loss of ethylene |
| C=[C-][N+](=N)CC | 58.7 ± 0.6 | 11.9 ± 0.4 | [1,4] hydrogen shift |

---

CC(C)=C(BO)C(C)(C)S

| product | barrier (kcal/mol) | reaction energy (kcal/mol) | kind |
|---|---|---|---|
| CC(C)=C=C(C)C.OBS | 33.5 ± 0.7 | 9.6 ± 0.7 |  |
| CC(C)C1(BO)SC1(C)C | 56.2 ± 0.7 | -13.0 ± 0.7 |  |
| CC(C)=CBO.CC(C)=S | 67.4 ± 0.7 | 10.2 ± 0.7 |  |
| C.C=C(C)/C(BO)=C(\C)S | 77.2 ± 0.7 | 9.9 ± 0.7 | loss of methane |

---

C[C@H](O)N[C@]1(C)CCO1

| product | barrier (kcal/mol) | reaction energy (kcal/mol) | kind |
|---|---|---|---|
| C=C(C)NC(C)O.C=O | 37.0 ± 0.7 | 11.4 ± 0.6 | retro-[2+2] cycloaddition |
| CC1(N)CCO1.CC=O | 42.6 ± 0.6 | 10.8 ± 0.6 | loss of acetaldehyde |
| C.CC1(NC=O)CCO1 | 80.7 ± 0.6 | -2.0 ± 0.6 | loss of methane |

---

CC(C)(C)C1(CCl)CCC1=O

| product | barrier (kcal/mol) | reaction energy (kcal/mol) | kind |
|---|---|---|---|
| CC(C)(C)C1(Cl)CCCC1=O | 61.3 ± 0.8 | -19.4 ± 0.8 |  |
| CC(C)(C)C1(CCl)CC=C1O | 81.3 ± 0.8 | 15.1 ± 0.8 |  |
| CC(C)(C)[C@]1(CCl)C[C@H]1C=O | 81.4 ± 0.8 | 8.5 ± 0.8 |  |
| CC(C)(C)[C@H]1CCC(=O)[C@@H]1Cl | 108.6 ± 2.2 | -16.2 ± 0.8 |  |

---

CNC(=O)C(C)(C)Cl

| product | barrier (kcal/mol) | reaction energy (kcal/mol) | kind |
|---|---|---|---|
| C=C(C)C(=O)NC.Cl | 49.0 ± 0.6 | 20.6 ± 0.6 | loss of hydrogen chloride |
| C/N=C(/O)C(C)(C)Cl | 50.1 ± 0.6 | 20.0 ± 0.6 | [1,3] hydrogen shift |
| COC(=N)C(C)(C)Cl | 74.8 ± 0.6 | 18.2 ± 0.6 | [1,3] shift of a group |
| CC(C)Cl.CN=C=O | 88.8 ± 0.6 | 19.4 ± 0.6 |  |

---

FC1=C(S)CO1.O=C=C(O)F

| product | barrier (kcal/mol) | reaction energy (kcal/mol) | kind |
|---|---|---|---|
| O=C1[C@](O)(F)[C@@]2(F)OC[C@@]12S | 3.7 ± 0.8 | -51.4 ± 0.8 | [2+2] cycloaddition |
| O=C(F)C(=O)[C@]1(F)OC[C@H]1S | 11.1 ± 0.9 | -71.3 ± 0.8 | addition |